Computed reactions, easiest found (gas phase, electronic energies; products apart; machine-learned potential, ±0.6 kcal/mol)

From CC1(O)CN(O)CC=N1
- CC(=O)CN(O)CC=N: barrier 44 kcal/mol   reaction energy 8 kcal/mol
- CC1(O)CN(O)C=CN1: barrier 71 kcal/mol   reaction energy -1 kcal/mol
- C.OC1=NC=CN(O)C1: barrier 73 kcal/mol   reaction energy 10 kcal/mol  (loss of methane)
- CC(C)(O)/N=C\CN=O: barrier 108 kcal/mol   reaction energy 24 kcal/mol